Reactions found by calculation (electronic energies, gas phase; products apart; from a machine-learned potential, ±0.8 kcal/mol)

CC(=[CH2:1])[C:2](C)(F)[N:3](C)C(C)=[NH:4]>>C/C([CH2:1][NH:4]/C(C)=[N:3]/C)=[C:2](/C)F
broken C2-N3; formed C1-N4
reaction energy 1 kcal/mol, barrier 38 kcal/mol

C=C(C)C(C)(F)N(C)C([CH3:1])=[NH:2]>>C=C(C)C(C)(F)N(C)C(=[CH2:1])[NH2:2]
broken C1-H3; formed N2-H3
reaction energy 8 kcal/mol, barrier 80 kcal/mol

CN(C(=N)[CH3:3])C(C)(F)[C:2](C)=[CH2:1]>>CN1C(=N)[CH2:3][C:2](C)([CH3:1])C1(C)F
broken C3-H4; formed C1-H4, C2-C3
reaction energy -30 kcal/mol, barrier 88 kcal/mol

C=C(C)C(C)(F)N(C)[C:1]([CH3:2])=[NH:3]>>C=C(C)C(C)(F)N(C)[C:1]#[N:3].[CH4:2]
broken C1-C2, N3-H4; formed C2-H4
reaction energy 10 kcal/mol, barrier 106 kcal/mol